[1,5] hydrogen shift, calculated reaction energy (gas phase, no zero-point energy; closed-shell steps only)

(reaction energy; kcal/mol)
C/C=C(\Br)C1=CCC=C1 | C/C=C(\Br)C1=CC=CC1 | -1.2 ± 0.6
OC/N=N\C=S | O/C=N/N=C\S | -27.7 ± 0.4
O/N=C1\CNC=C1SO | ONC1=C(SO)C=NC1 | +9.2 ± 0.6
C=CC1=C(C#N)C1 | C/C=C1C=C\1C#N | +10.9 ± 0.5
C=CN/N=C(/O)N=O | C=C/N=N/C(O)=N\O | -8.7 ± 0.6
CC#CC(=O)SCC | C=C=C=C(O)SCC | +27.0 ± 0.6
C=C(O)/C(N)=C/CN | C/C(O)=C(N)\C=C\N | -6.4 ± 0.6
N#CC(CS)N=N | N#CC(C[S-])N=[NH2+] | +22.6 ± 0.6
CNC(O)=C=C=S | CNC(=O)C#CS | +0.9 ± 0.5
CC(N)C#CC(=O)Cl | CC(N)=C=C=C(O)Cl | +18.7 ± 0.6
C#CC(=C=CO)OC | C=C=C(C#CO)OC | +9.4 ± 0.3
C=C=CC(=O)C(C)CCC | C#C/C=C(\O)C(C)CCC | +6.0 ± 0.4
CC(C=O)/C(CO)=N\C=O | C/C(C=O)=C(CO)/N=C\O | +1.2 ± 0.7
CC1=NC2CC(N)=C(O2)S1 | CC1=[NH+]C2CC([NH-])=C(O2)S1 | +19.3 ± 0.7
C/N=C1\N=C=NNC=N1 | C=NC1=NC=NNC=N1 | -22.8 ± 0.6
CO/C(C)=N/C(C)=C(\O)F | COC(C)/N=C(/C)C(=O)F | -5.7 ± 0.7
C/N=N\C(=N)O | C=N/N=C(\N)O | -22.1 ± 0.4
BNC1N=C(N=C)N=C1O | BNc1[nH]c(N=C)nc1O | -11.3 ± 0.7
N=C(C#CO)OCN | NCOC(N)=C=C=O | -23.2 ± 0.6
C=C(C)/C=C(\C)C(=S)COC | C=C(C=C(C)C)C(=S)COC | +1.1 ± 0.8